Computed reactions, easiest found (electronic energies, gas phase; products apart; closed-shell steps only; from a machine-learned potential)

Reactant: CC[C@H]1C=CC[C@H](C=S)C1
Product: C=C[C@H]1SC=CC[C@H]1CC
Barrier: 157 ± 3 kJ/mol
Reaction energy: 5 ± 3 kJ/mol

Reactant: CC[C@H]1C=CC[C@H](C=S)C1
Product: CC[C@@H]1C[C@@H]2C=C[C@H]1[C@H]2S
Barrier: 200 ± 9 kJ/mol
Reaction energy: -12 ± 3 kJ/mol

Reactant: CC[C@H]1C=CC[C@H](C=S)C1
Product: CC[C@@H]1C[C@@H]2C=C[C@H]1SC2
Barrier: 214 ± 3 kJ/mol
Reaction energy: -53 ± 3 kJ/mol

Reactant: CC[C@H]1C=CC[C@H](C=S)C1
Product: C=C.S=CC1CC=CCC1
Barrier: 261 ± 3 kJ/mol
Reaction energy: 110 ± 3 kJ/mol

Reactant: CO[SiH](C)C(O)=C(C)C
Product: CO[Si]1(C)OC1=C(C)C.[H][H]
Barrier: 241 ± 3 kJ/mol
Reaction energy: 89 ± 3 kJ/mol

Reactant: CO[SiH](C)C(O)=C(C)C
Product: C.CO[SiH](C)C(C)=C=O
Barrier: 354 ± 3 kJ/mol
Reaction energy: 23 ± 3 kJ/mol

Reactant: CO[SiH](C)C(O)=C(C)C
Product: CO[Si](C)=C=C(C)C.O
Barrier: 354 ± 3 kJ/mol
Reaction energy: 179 ± 3 kJ/mol

Reactant: CO[SiH](C)C(O)=C(C)C
Product: C.C=C(C)/C(O)=[SiH]/OC
Barrier: 369 ± 3 kJ/mol
Reaction energy: 236 ± 3 kJ/mol

Reactant: CO[SiH](C)C(O)=C(C)C
Product: C.CC(C)=C(O)[Si](C)=O
Barrier: 390 ± 3 kJ/mol
Reaction energy: 59 ± 3 kJ/mol

Reactant: CC(O)N1CCC/C1=N\Br
Product: BrNC1=NCCC1.CC=O
Barrier: 110 ± 3 kJ/mol
Reaction energy: 102 ± 3 kJ/mol

Reactant: CC(O)N1CCC/C1=N\Br
Product: Br.CC1ON=C2CCCN21
Barrier: 222 ± 3 kJ/mol
Reaction energy: 119 ± 3 kJ/mol

Reactant: CC(O)N1CCC/C1=N\Br
Product: Br/N=C1\CCCN1.CC=O
Barrier: 242 ± 3 kJ/mol
Reaction energy: 70 ± 3 kJ/mol

Reactant: C=C=C(C)C(C)(CF)CN=C
Product: C=C[C@]1(C)[C@@H](N=C)[C@@]1(C)CF
Barrier: 216 ± 3 kJ/mol
Reaction energy: -25 ± 3 kJ/mol

Reactant: C=C=C(C)C(C)(CF)CN=C
Product: C=NCC(=C)CF.CC#CC
Barrier: 257 ± 3 kJ/mol
Reaction energy: 97 ± 3 kJ/mol

Reactant: C=C=C(C)C(C)(CF)CN=C
Product: C=NCC1(CF)CCC=C1C
Barrier: 449 ± 3 kJ/mol
Reaction energy: -123 ± 3 kJ/mol

Reactant: CNC(C)OCC(=O)Br
Product: Br.CC1OC=C([O-])[NH+]1C
Barrier: 127 ± 3 kJ/mol
Reaction energy: 150 ± 3 kJ/mol

Reactant: CNC(C)OCC(=O)Br
Product: C=CNC.O=C(Br)CO
Barrier: 187 ± 3 kJ/mol
Reaction energy: 69 ± 3 kJ/mol

Reactant: CNC(C)OCC(=O)Br
Product: Br.CNC(C)OC=C=O
Barrier: 202 ± 3 kJ/mol
Reaction energy: 166 ± 3 kJ/mol

Reactant: CNC(C)OCC(=O)Br
Product: CNC(C)O/C=C(/O)Br
Barrier: 322 ± 3 kJ/mol
Reaction energy: 76 ± 3 kJ/mol

Reactant: CNC(C)OCC(=O)Br
Product: CN[C@H]1C[C@@](O)(Br)CO1
Barrier: 359 ± 3 kJ/mol
Reaction energy: -8 ± 3 kJ/mol

Reactant: CC1=CCC=CO1
Product: C#CC.C=CC=O
Barrier: 299 ± 1 kJ/mol
Reaction energy: 191 ± 1 kJ/mol

Reactant: CC1=CCC=CO1
Product: C=C=CC/C=C\O
Barrier: 356 ± 1 kJ/mol
Reaction energy: 132 ± 1 kJ/mol

Reactant: CC1=CCC=CO1
Product: C=C1OC[C@H]2C[C@@H]12
Barrier: 361 ± 2 kJ/mol
Reaction energy: 57 ± 1 kJ/mol

Reactant: CC1(C)CC=COC1(C)Cl
Product: CC(=O)C(C)(C)C/C=C\Cl
Barrier: 268 ± 3 kJ/mol
Reaction energy: 24 ± 3 kJ/mol

Reactant: CC1(C)CC=COC1(C)Cl
Product: C=C(Cl)C(C)(C)CCC=O
Barrier: 270 ± 3 kJ/mol
Reaction energy: 49 ± 3 kJ/mol

Reactant: CC1(C)CC=COC1(C)Cl
Product: CC1(C)C[C@H](C=O)[C@@]1(C)Cl
Barrier: 291 ± 9 kJ/mol
Reaction energy: 41 ± 3 kJ/mol

Reactant: CC1(C)CC=COC1(C)Cl
Product: C=C(Cl)C(C)(C)C/C=C\O
Barrier: 297 ± 3 kJ/mol
Reaction energy: 82 ± 3 kJ/mol

Reactant: CC1(C)CC=COC1(C)Cl
Product: CC(C)=C/C=C\OC(C)Cl
Barrier: 455 ± 3 kJ/mol
Reaction energy: 81 ± 3 kJ/mol

Reactant: CCCC1=CCC=C1
Product: CCCC1=CC=CC1
Barrier: 127 ± 1 kJ/mol
Reaction energy: 1 ± 1 kJ/mol

Reactant: CCCC1=CCC=C1
Product: C=C.C=C1C=CCC1
Barrier: 244 ± 1 kJ/mol
Reaction energy: 118 ± 1 kJ/mol

Reactant: CCCC1=CCC=C1
Product: C1=C2CCCC2CC1
Barrier: 324 ± 1 kJ/mol
Reaction energy: -29 ± 1 kJ/mol